Calculated reaction energies (electronic energies, gas phase; products apart; closed-shell steps only; machine-learned potential, ±0.6 kcal/mol)

**CC1=NBS[C@H](Cl)[C@@H]1S**

| product | reaction energy (kcal/mol) |
|---|---|
| CC1=NBS[C@@H]2S[C@H]12.Cl | 14.4 |
| C[C@@]12NBS[C@H](Cl)[C@@H]1S2 | -12.7 |
| BN=C(C)C(S)C(=S)Cl | 33.9 |
| C=C1NBS[C@H](Cl)[C@@H]1S | -11.2 |
| CC1=C(S)C(Cl)SBN1 | -17.0 |


**C=C(F)C1=NOC1**

| product | reaction energy (kcal/mol) |
|---|---|
| C=C(F)C(=C)N=O | 1.6 |
| C=C(F)C#N.C=O | -29.3 |


**CCS[C@](C)(Cl)[C@H](N)OC**

| product | reaction energy (kcal/mol) |
|---|---|
| CCSC(C)(Cl)C=N.CO | 15.7 |
| C=C(Cl)C(N)OC.CCS | 23.7 |
| C=C.CO[C@@H](N)[C@](C)(S)Cl | 23.8 |
| CCCl.COC(N)C(C)=S | 19.2 |


**[CH+]1CCCC(C2CCC2)C1**

| product | reaction energy (kcal/mol) |
|---|---|
| C1CC[C+](C2CCC2)CC1 | -17.3 |
| [CH+]1CCCCC1C1CCC1 | 2.2 |